Computed activation energies (electronic energies, gas phase; ±3 kJ/mol)

# C=C1CN(C)[C@]2(N)O[C@]12C

| product | barrier (kJ/mol) |
|---|---|
| C=C1CN(C)C(=N)C1(C)O | 124 |
| C=C1CN(C)C(=O)C1(C)N | 204 |
| C=C(CNC)C1(C)OC1=N | 254 |